Hydrogen transfer between molecules: 5 computed examples (gas phase, electronic energies; relative to separate molecules; products in contact; closed-shell steps only; from a machine-learned potential)

(barrier, reaction energy; kJ/mol)
CC1C2=C1N2N.CNNS>>CNN[S-].C[C@H]1C2=[N+](N)[C@@H]21  3 ± 3  -84 ± 9
C=C(S)P(C)O.FC1=C2CN2S1>>C=C(S)P(C)[O-].FC1=[S+]N2CC12  82 ± 4  5 ± 9
CN1C=C1N=O.OC(=S)C1C=C1>>CN1CC1=[N+]=O.O=C([S-])C1C=C1  94 ± 9  -57 ± 9
C=C1PCCS1.F/C=C/C(=S)S>>C=C1[P-]CCS1.F/C=C/C(S)=[SH+]  142 ± 9  132 ± 9
C#CC(=C)C=O.CCCN1CN1>>C#C/C(C)=C/[O-].CCCN1C=[NH+]1  246 ± 9  239 ± 9